Computed reactions, easiest found (gas phase, no zero-point energy; reactants and products apart; ±0.4 kcal/mol)

From O/C=C/CO.P
→ OCC(P)CO: energy change -20.2 kcal/mol; activation energy 50.5 kcal/mol  (addition)
→ OCCC(O)P: energy change -20.5 kcal/mol; activation energy 70.2 kcal/mol  (addition)
→ OC/C=C/OP.[H][H]: energy change 9.6 kcal/mol; activation energy 72.3 kcal/mol